Isomers by computed energy, kcal/mol (gas phase, electronic energies; best shapes found; ±0.8 kcal/mol)

isomer,energy
C=CCC/N=C\C(C)S(C)=O,0.0
C=CCCN(C)/C=C/S(C)=O,3.9
C=CCCN(C)/C=C/[S+]([CH2-])O,34.4
C=CCCN(C)/C=[C-]/[S+](C)O,44.0